Isomers by computed energy, kJ/mol (gas phase, electronic energies; best shapes found; ±3 kJ/mol)

CNC(=O)COO < COC(=N)COO < CNC1(O)COO1
0, 80, 101

B[C@@H](C)[C@@H](C)C(=O)C=O < B[C@H]1C[C@](O)(C=O)[C@@H]1C < BC(C=C)C/C(O)=C\O
0, 22, 79

C/C=C(\C#N)C(C)Br < C=C/C(=C/C)C(=N)Br < CC(Br)C1=CCC1=N < C=CC(=C=N)C(C)Br < C=C[C@]1([C@H](C)Br)C=N1
0, 74, 101, 110, 186

C/C=C(/CCl)C(=O)PNN < CC1C(CCl)=C([O-])P[NH+]1N < CC1[NH2+]NPC([O-])=C1CCl
0, 69, 102

CC[C@@](C)(OC)[C@H](F)C(C)=O < CO[C@]1(C)CCO[C@H](C)[C@H]1F < C=C[C@@](C)(OC)[C@H](F)[C@@H](C)O < C=C[C@@H](F)[C@@](C)(CCO)OC
0, 2, 74, 83

CNPO[SiH](C)N(C)C < CNP[SiH](C)ON(C)C < CN[P-][SiH](C)[OH+]N(C)C
0, 296, 515

C[C@]1(N)ONC[C@@H]1CO < CC(=N)C(CO)CNO < C=C(N)C(CO)CNO
0, 32, 41

N[SiH2]CSCO < NC[SiH2]SCO < OC[NH2+]C[SiH2][S-]
0, 40, 45

C=C(N)N(CNC)SC(=N)S < CNCN1SC(S)NN=C1C < C=C(NNC=S)N(S)CNC < C=C1NNC(S)SN1CNC < C=C1N[NH2+]C([S-])SN1CNC
0, 34, 91, 95, 183

C/C(N)=C1/CC1=S ≈ C/C(N)=C1\CC1=S < CC1(N)SC2=C1C2
0, 0, 205